Computed reactions and barriers (electronic energies, gas phase; relative to separate molecules; products apart, ions in contact; closed-shell steps only; from a machine-learned potential, ±0.8 kcal/mol)

reactant: CCO[C@@]1(C)C[CH2:1][C@@H:2]1[NH2:3]
product: CCOC(C)(C[CH3:1])[CH:2]=[NH:3]
bonds: broken C1-C2, N3-H4; formed C1-H4
barrier: 89 kcal/mol
reaction energy: -6 kcal/mol

---

reactant: CN(CB(O)[OH:3])/[CH:2]=[CH:1]/OC(F)(F)F
product: CN1CB(O)[O:3][CH:2]1[CH2:1]OC(F)(F)F
bonds: broken O3-H4; formed C1-H4, C2-O3
barrier: 39 kcal/mol
reaction energy: -8 kcal/mol

reactant: CN(/C=[CH:1]/[O:3]C(F)(F)F)[CH2:2][B:4](O)O
product: C[N+]1=C[CH:1]([B:4](O)O)[CH2:2]1.FC(F)(F)[O-:3]
bonds: broken C1-O3, C2-B4; formed C1-C2, C1-B4
barrier: 51 kcal/mol
reaction energy: +10 kcal/mol

reactant: CN(CB(O)[OH:3])/[CH:2]=[CH:1]/OC(F)(F)F
product: CN1CB(O)[O:3][CH:1](OC(F)(F)F)[CH2:2]1
bonds: broken O3-H4; formed C1-O3, C2-H4
barrier: 75 kcal/mol
reaction energy: -12 kcal/mol

reactant: CN(CB(O)O)/[CH:2]=[CH:1]/[O:3]C(F)(F)F
product: CN(CB(O)O)[C:2]#[CH:1].FC(F)(F)[OH:3]
bonds: broken C1-O3, C2-H4; formed O3-H4
barrier: 82 kcal/mol
reaction energy: +32 kcal/mol

reactant: CN(/C=[CH:1]/[O:2][C:3](F)(F)[F:4])CB(O)O
product: CN(/C=[CH:1]/[F:4])CB(O)O.F[C:3](F)=[O:2]
bonds: broken C1-O2, C3-F4; formed C1-F4
barrier: 83 kcal/mol
reaction energy: +13 kcal/mol

---

reactant: COC(=O)[C:1]#C[SH:2]
product: COC(=O)[CH:1]=C=[S:2]
bonds: broken S2-H3; formed C1-H3
barrier: 45 kcal/mol
reaction energy: -19 kcal/mol

reactant: O=[C:3](C#[C:4]S)[O:2][CH3:1]
product: O=[C:3]=C=[CH:4]S.[CH2:1]=[O:2]
bonds: broken C1-H5, O2-C3; formed C4-H5
barrier: 57 kcal/mol
reaction energy: +27 kcal/mol

---

reactant: N/[C:1](F)=C/[SH:2].N[C:3]1=[N:4]OCC1
product: N[C@:1](F)(C=[S:2])[C@:3]1(N)CCO[NH:4]1
bonds: broken S2-H5; formed C1-C3, H5-N4
barrier: 26 kcal/mol
reaction energy: -10 kcal/mol

reactant: F/C([NH2:1])=[CH:2]\S.N[C:3]1=[N:4]OCC1
product: N[C@@:3]1([C@@H:2](S)C(F)=[NH:1])CCO[NH:4]1
bonds: broken N1-H5; formed C2-C3, H5-N4
barrier: 31 kcal/mol
reaction energy: -16 kcal/mol

reactant: F/C([NH2:1])=[CH:2]\S.N[C:3]1=[N:4]OCC1
product: N[C@H:3]1CCO[N:4]1[C@H:2](S)C(F)=[NH:1]
bonds: broken N1-H5; formed C2-N4, H5-C3
barrier: 45 kcal/mol
reaction energy: -8 kcal/mol

reactant: N/[C:1](F)=[CH:2]/S.NC1=[N:3]OC[CH2:4]1
product: NC1=[CH:4]CO[N:3]1[C@H:2](S)[C@H:1](N)F
bonds: broken C4-H5; formed C1-H5, C2-N3
barrier: 47 kcal/mol
reaction energy: -4 kcal/mol

reactant: F/C([NH2:1])=[CH:2]\S.NC1=N[O:3][CH2:4]C1
product: N/C(C[CH2:4][CH:2](S)C(F)=[NH:1])=N/[OH:3]
bonds: broken N1-H5, O3-C4; formed C2-C4, H5-O3
barrier: 63 kcal/mol
reaction energy: -24 kcal/mol